Loss of hydrogen cyanide, calculated reaction energy (electronic energies, gas phase; products apart; closed-shell steps only)

(reaction energy; kcal/mol)
C=NN(C)C(N)CF | C#N.CNC(N)CF | -10.1 ± 0.6
C=NN(C#N)N(C)O | C#N.CN(O)N=C=N | -8.7 ± 0.6
CC(C)(O)C(=S)COC=N | C#N.CC(C)(O)C(=S)CO | 8.8 ± 0.7
C=N[C@H](C)/C(=N\O)[C@@H]([SiH3])[SiH2]C | C#N.C/C=C(/NO)C([SiH3])[SiH2]C | 16.6 ± 0.8
CCC(Cl)C=N | C#N.CCCCl | 9.0 ± 0.4
C=NOC(C)(C)C1=CC1 | C#N.CC(C)(O)C1=CC1 | -25.1 ± 0.6
C=N[C@H]1C[C@H](NC)C1=S | C#N.CNC1CC=C1S | 7.5 ± 0.6
F[C@H]1[C@H]2NN12 | C#N.N=CF | -54.9 ± 0.4
C=NN(C#N)N(C)O | C#N.C[NH+](O)N=C=[N-] | 1.7 ± 0.6